Calculated relative energies of isomers, kJ/mol (electronic energies, gas phase; best shapes found; ±4 kJ/mol)

| isomer | energy |
|---|---|
| CC(=O)CC/C=N/Cc1ccccc1 | 0 |
| CC(=O)C/C(C)=N\Cc1ccccc1 | 2 |
| CC(=O)CC1CN1Cc1ccccc1 | 64 |
| CC(=O)C[C@@]12CN1CC1=CCC=C[C@@H]12 | 133 |
| CC(=O)C[C-]1C[NH+]1Cc1ccccc1 | 262 |

---

| isomer | energy |
|---|---|
| C=CCC1CN1c1ccc(N)cc1 | 0 |
| Nc1ccc(N2CC2C2CC2)cc1 | 21 |
| NC1=CC/C(=N/CC=C2CC2)C=C1 | 138 |